Calculated relative energies of isomers, kcal/mol (gas phase, no zero-point energy; best shapes found)

CC(=O)C(C)(C)PCl  0.0
CPC(C)(C)C(=O)Cl  10.2 ± 0.6
C[C@@H]1OP(C)[C@]1(C)Cl  13.2 ± 0.6
CPC(C)(Cl)C(C)=O  14.2 ± 0.6
C=C(O)C(C)(Cl)PC  27.3 ± 0.6

CC1(C)CCC=CN1  0.0
C#CCCC(C)(C)N  32.6 ± 0.6
C#CCCC(C)CN  36.8 ± 0.6

O=C[C@H](F)[C@@H]1NS1  0.0
OCC(F)C1=NS1  10.3 ± 0.5
O[C@@H]1[C@H](F)[C@@]12NS2  29.8 ± 0.5
O[C@H]1/C(=[NH+]/[S-])[C@H]1F  34.4 ± 0.5

CC(C)[C@@H]1OCC[C@H]1C  0.0
CC(C)=CCCCCO  11.1 ± 0.4
C/C=C(\C)OCCCC  15.7 ± 0.4
CCCCOC=C(C)C  15.8 ± 0.4

CC/C(=C/C[SiH3])C(C)=N  0.0
C=CC(CC[SiH3])C(C)=N  3.2 ± 0.6
CC(=N)[C@@H]1[C@H](C)[C@H]1C[SiH3]  5.9 ± 0.6
C=C(N)[C@@H]1[C@H](C)[C@H]1C[SiH3]  10.0 ± 0.6
CC1=N[C@@H]1[C@H](C)CC[SiH3]  21.9 ± 0.6

C=C=C(C=O)SN  0.0
C=C/C(=C/[O-])[S+]=N  2.4 ± 0.5
C#C/C(=C\O)SN  6.0 ± 0.5
NSCC#CC=O  7.0 ± 0.5
C=C=C1SNC1O  15.2 ± 0.5

CCc1ccc(C(C)=S)[nH]1  0.0
CCc1cccn1C(C)=S  12.6 ± 0.7
CCC1=CCC(C(C)=S)=N1  20.0 ± 0.7
CCC1=NC(C(C)=S)C=C1  24.9 ± 0.7
CCC1=CC(C(C)=S)C=N1  28.2 ± 0.7

N=C1CCSC2=C1SCN2  0.0
C=CC(=N)C1SCNC1=S  10.8 ± 0.7
C=[NH+]C1=C([S-])C(=N)CCS1  22.2 ± 0.7
N=C1CCSC2=[NH+][CH-]SC12  31.8 ± 0.7
[NH-]C1=C2SCN=C2[SH+]CC1  55.3 ± 0.7

CC(/C=C/C=C/CO)CCO  0.0
CC(/C=C\CCO)/C=C/CO  3.1 ± 0.4
C=C(C/C=C\CCO)CCO  3.3 ± 0.4
OCC/C=C\[C@@H]1C[C@@H]1CCO  8.7 ± 0.4
CC(C=C=CCCO)CCO  13.7 ± 0.4

CC/C(C)=C/CC(C)=O  0.0
CC[C@@]1(C)C=C[C@H](C)O1  1.4 ± 0.4
C=C(O)C/C=C(\C)CC  11.3 ± 0.4